Substituent effects on [R]C1CN1 with cyclopentadiene (addition), calculated (electronic energies, gas phase; relative to separate molecules; closed-shell steps only; lowest routes found; machine-learned potential, ±0.7 kcal/mol)

R = fluoromethyl: C1=CCC=C1.FCC1CN1 → FC[C@@]1([C@H]2C=CCC2)CN1

| R | barrier (kcal/mol) | reaction energy (kcal/mol) |
|---|---|---|
| silyl | 50.6 | -21.8 |
| acetyl | 61.2 | -20.0 |
| acetoxy | 52.1 | -23.7 |
| fluoromethyl | 53.5 | -22.7 |
| H | 56.0 | -22.1 |
| trifluoromethoxy | 53.8 | -22.8 |
| chloromethyl | 55.3 | -22.9 |